Computed reactions, easiest found (gas phase, no zero-point energy; products apart; ±3 kJ/mol)

Reactant: NC(=O)CCC(=O)C(F)F
Product: NC1(O)CC=C(C(F)F)O1
Barrier: 157 kJ/mol
Reaction energy: 78 kJ/mol

Reactant: NC(=O)CCC(=O)C(F)F
Product: NC1=CCC(O)(C(F)F)O1
Barrier: 204 kJ/mol
Reaction energy: 72 kJ/mol

Reactant: NC(=O)CCC(=O)C(F)F
Product: N=C(O)CCC(=O)C(F)F
Barrier: 206 kJ/mol
Reaction energy: 55 kJ/mol

Reactant: NC(=O)CCC(=O)C(F)F
Product: NC1(O)CCC(=C(F)F)O1
Barrier: 232 kJ/mol
Reaction energy: 107 kJ/mol

Reactant: NC(=O)CCC(=O)C(F)F
Product: N/C(O)=C/CC(=O)C(F)F
Barrier: 289 kJ/mol
Reaction energy: 104 kJ/mol

Reactant: NC(=O)CCC(=O)C(F)F
Product: N.O=C=CCC(=O)C(F)F
Barrier: 329 kJ/mol
Reaction energy: 173 kJ/mol

Reactant: NC(=O)CCC(=O)C(F)F
Product: CCC(=O)C(F)F.N=C=O
Barrier: 368 kJ/mol
Reaction energy: 70 kJ/mol